Calculated reaction path (gas phase, no zero-point energy; ±3 kJ/mol)

CCC1(N)CCOCS1 → CCC(=N)CCOCS

Reactant (Å):
C 2.046 1.530 -0.644
C 1.083 0.367 -0.832
C -0.268 0.542 -0.137
N -0.878 1.779 -0.580
C -1.216 -0.601 -0.474
C -0.660 -1.989 -0.165
O 0.107 -2.046 1.035
C -0.409 -1.217 2.032
S -0.039 0.544 1.713
H 1.678 2.440 -1.116
H 2.217 1.726 0.414
H 3.007 1.299 -1.099
H 1.541 -0.546 -0.454
H 0.880 0.228 -1.899
H -1.764 1.912 -0.109
H -0.298 2.571 -0.333
H -2.153 -0.437 0.063
H -1.444 -0.546 -1.540
H -1.485 -2.704 -0.104
H 0.017 -2.318 -0.950
H -1.489 -1.354 2.136
H 0.077 -1.471 2.969

Transition state (Å), 171 kJ/mol above it:
C 2.147 1.312 -0.700
C 1.124 0.291 -1.176
C -0.270 0.581 -0.741
N -0.638 1.797 -0.520
C -1.295 -0.489 -0.650
C -0.776 -1.788 0.005
O 0.112 -1.604 1.061
C -0.496 -1.101 2.278
S -0.874 0.655 2.302
H 2.016 2.288 -1.169
H 2.077 1.420 0.383
H 3.149 0.974 -0.949
H 1.370 -0.693 -0.782
H 1.112 0.208 -2.267
H -1.479 1.919 0.036
H 0.051 2.531 -0.479
H -2.152 -0.097 -0.110
H -1.594 -0.727 -1.679
H -1.655 -2.360 0.321
H -0.243 -2.379 -0.741
H -1.388 -1.707 2.465
H 0.248 -1.326 3.037

Product (Å), at +43 kJ/mol:
C 2.525 1.010 -1.257
C 1.300 0.116 -1.322
C 0.041 0.706 -0.737
N -0.060 1.853 -0.188
C -1.189 -0.161 -0.794
C -1.022 -1.435 0.039
O -0.309 -1.190 1.243
C -1.080 -1.022 2.397
S -2.288 0.339 2.365
H 2.365 1.947 -1.791
H 2.787 1.245 -0.226
H 3.380 0.514 -1.711
H 1.496 -0.820 -0.794
H 1.087 -0.164 -2.358
H -1.421 1.282 1.967
H 0.836 2.338 -0.206
H -2.031 0.422 -0.435
H -1.382 -0.455 -1.829
H -2.000 -1.870 0.255
H -0.435 -2.174 -0.505
H -1.679 -1.912 2.613
H -0.371 -0.861 3.202

Bond lengths, start to saddle to product (Å; atoms in order): C3-S9 1.86, 3.10, 3.90; N4-H15 1.01, 1.02, 2.61; S9-H15 2.86, 2.66, 1.34